Reactions found by calculation (gas phase, no zero-point energy; products apart; ±0.7 kcal/mol)

C[CH:3](C)[CH:1](CCCC#N)[Cl:2] → C[C:3](C)=[CH:1]CCCC#N.[ClH:2] (loss of hydrogen chloride): broken C1–Cl2, C3–H4; formed Cl2–H4; barrier 54.5 kcal/mol; ΔE = 17.0 kcal/mol

CC(C)[CH:2]([CH2:1]CCC#N)[Cl:3] → CC(C)/[CH:2]=[CH:1]/CCC#N.[ClH:3] (loss of hydrogen chloride): broken C1–H4, C2–Cl3; formed Cl3–H4; barrier 54.8 kcal/mol; ΔE = 19.4 kcal/mol

CC(C)C(Cl)CC[CH2:1]C#[N:2] → CC(C)C(Cl)CC[CH:1]=C=[NH:2] (rearrangement): broken C1–H3; formed N2–H3; barrier 94.3 kcal/mol; ΔE = 26.9 kcal/mol

CC(C)C(Cl)C[CH2:1][CH2:2][C:3]#N → CC(C)C(Cl)C[CH:1]=[CH2:2].N#[CH:3] (loss of hydrogen cyanide): broken C1–H4, C2–C3; formed C3–H4; barrier 101.9 kcal/mol; ΔE = 31.4 kcal/mol